[R]CCCl with cyanomethanide (hydrogen transfer between molecules): calculated barriers for 10 substituents R (gas phase, no zero-point energy; relative to the pair in contact; products in contact; lowest routes found; machine-learned potential)

R = methoxymethyl: COCCCCl.[CH2-]C#N → CC#N.COCC[CH-]Cl

| R | barrier (kcal/mol) | reaction energy (kcal/mol) |
|---|---|---|
| H | 22.4 ± 0.4 | +19.3 ± 0.4 |
| propynyl | 22.6 ± 0.6 | +15.6 ± 0.6 |
| phenyl | 23.2 ± 0.8 | +18.9 ± 0.8 |
| vinyl | 22.9 ± 0.6 | +18.8 ± 0.6 |
| benzyl | 24.2 ± 0.9 | +20.8 ± 0.9 |
| methoxymethyl | 22.4 ± 0.6 | +17.8 ± 0.6 |
| 4-fluorophenyl | 23.4 ± 0.9 | +18.4 ± 0.9 |
| cyanomethyl | 22.1 ± 0.7 | +15.9 ± 0.7 |
| fluoromethyl | 22.3 ± 0.6 | +16.7 ± 0.6 |
| propargyl | 21.9 ± 0.6 | +19.3 ± 0.7 |